Isomers by computed energy, eV (gas phase, electronic energies; best shapes found; machine-learned potential, ±0.03 eV)

C/N=C(/CO)C(C)(O)F  0.00
COC(C)(F)C(=N)CO  0.08
COC(C)(F)/C(N)=C\O  0.29
CO[C@](C)(F)[C@@]1(N)CO1  0.70

---

C=C1CCN(C)C(C)C1=O  0.00
C=C1CCN(C)C(C)=C1O  0.12
CC1=C([O-])C(C)=[N+](C)CC1  0.72
C=CC(=C)C(O)/C(C)=N/C  0.77
C=C1CC[NH+](C)C(=C)[C-]1O  2.44

---

C=C=C1C(C)=NC/C1=C\C  0.00
C/C=C1\C=NC2(C)C(C)=C12  1.70
C#CC(C)(C#CCC)N=C  2.17
C=NC1(C)C(C)=C1C#CC  2.21
C=NC1(C)C(=C)C1=C=CC  2.41

---

CC(=C=CBr)C(C)C=O  0.00
C#CC(C)(O)/C(C)=C/Br  0.48
C#C[C@]1(C)O[C@H](Br)[C@H]1C  0.69
C=C=C(C)OC(Br)C=C  0.71
CC1=C=CO[C@H](Br)[C@H]1C  0.88